Retro-[2+2] cycloaddition: 6 computed examples (gas phase, no zero-point energy; products apart; closed-shell steps only)

(barrier, reaction energy; kJ/mol)
CC(=O)C1NCC1=O → C=N.CC(=O)C=C=O: 227 ± 9, 61 ± 2
CC[C@]1(SN)OC[C@]1(Cl)CO → C=C(Cl)CO.CCC(=O)SN: 255 ± 3, -20 ± 3
O=C1[C@H]2CC[C@H]2[C@]1(O)[SiH3] → C1=CCC1.O=C=C(O)[SiH3]: 204 ± 3, 164 ± 3
C[C@H]1CO[C@H]1SCCN → C=CC.NCCSC=O: 267 ± 3, -13 ± 3
C[C@H]1C[C@@](C)([C@H](C)P)O1 → C=CC.CC(=O)C(C)P: 257 ± 3, 22 ± 3
C[C@]1(N=C=O)OC[C@H]1F → C=CF.CC(=O)N=C=O: 263 ± 3, -9 ± 3